Lowest calculated barriers found (gas phase, no zero-point energy; products apart; closed-shell steps only; from a machine-learned potential)

# O=C=C=C1CN1CO

| product | barrier (kcal/mol) | reaction energy (kcal/mol) |
|---|---|---|
| C=O.O=C=CC1=NC1 | 27.1 ± 0.6 | +2.2 ± 0.6 |
| O=C=C1C/C1=N/CO | 32.6 ± 2.1 | -9.1 ± 0.6 |
| O=CC#CC/N=C/O | 41.2 ± 0.6 | -25.0 ± 0.6 |
| C=NCC(O)=C=C=O | 49.0 ± 0.6 | -28.3 ± 0.6 |
| O=C=C=CC/N=C\O | 53.4 ± 0.6 | -25.0 ± 0.6 |


# C[C@H]1O[C@]12CCC(=O)[C@H]2SN

| product | barrier (kcal/mol) | reaction energy (kcal/mol) |
|---|---|---|
| C[C@H]1NS[C@@H]2C(=O)CC[C@@]12O | 59.0 ± 0.8 | -13.2 ± 0.8 |
| CC(=O)[C@H]1CCC(=O)[C@H]1SN | 60.8 ± 2.2 | -23.4 ± 0.8 |
| C[C@@H](O)C1=CCC(=O)[C@H]1SN | 62.1 ± 0.8 | -11.4 ± 0.8 |
| C=C[C@]1(O)CCC(=O)[C@H]1SN | 63.8 ± 0.8 | -7.3 ± 0.8 |
| C[C@H]1O[C@]12CCC(O)=C2SN | 73.8 ± 0.8 | +3.3 ± 0.8 |